Lowest calculated barriers found (electronic energies, gas phase; reactants and products apart; closed-shell steps only; from a machine-learned potential)

**C[C@]12N=CC(=O)[C@H]1CCNO2**
- CC1=NCC(=O)C1CCN=O: activation energy 1.80 ± 0.03 eV   energy change 0.65 ± 0.03 eV
- C[C@]1(O)N=CC(=O)[C@H]1CC=N: activation energy 2.65 ± 0.09 eV   energy change -1.18 ± 0.03 eV

---

**C=CC(O)SC#N**
- C=CC=O.N=C=S: activation energy 0.77 ± 0.02 eV   energy change 0.18 ± 0.02 eV
- O/C=C/CN=C=S: activation energy 0.88 ± 0.02 eV   energy change -0.23 ± 0.02 eV
- O/C=C\CN=C=S: activation energy 0.91 ± 0.02 eV   energy change -0.26 ± 0.02 eV
- C=CC=O.N#CS: activation energy 1.26 ± 0.02 eV   energy change 0.55 ± 0.02 eV
- C=C=CO.N=C=S: activation energy 2.14 ± 0.02 eV   energy change 1.25 ± 0.02 eV
- O[C@H]1C[C@H]1N=C=S: activation energy 2.56 ± 0.02 eV   energy change 0.20 ± 0.02 eV

---

**OC/C=C/CO**
- C=CC(O)CO: activation energy 3.02 ± 0.01 eV   energy change -0.15 ± 0.01 eV
- OC[C@H]1C[C@@H]1O: activation energy 3.45 ± 0.09 eV   energy change 0.25 ± 0.01 eV
- C=C=CCO.O: activation energy 3.47 ± 0.01 eV   energy change 0.96 ± 0.01 eV
- C=C/C=C\O.O: activation energy 3.64 ± 0.01 eV   energy change 0.17 ± 0.01 eV
- C=C/C=C/O.O: activation energy 3.65 ± 0.01 eV   energy change 0.15 ± 0.01 eV
- C=CCO.C=O: activation energy 3.87 ± 0.01 eV   energy change 0.86 ± 0.01 eV
- O/C=C\C=C/O.[H][H]: activation energy 3.87 ± 0.01 eV   energy change 0.94 ± 0.01 eV
- O=C/C=C/CO.[H][H]: activation energy 4.11 ± 0.01 eV   energy change 0.91 ± 0.01 eV

---

**C=N/N=C/O.NCCC(O)F**
- C=N/N=C/O.F.NCCC=O: activation energy 1.01 ± 0.03 eV   energy change 0.51 ± 0.03 eV
- C=N/N=C/NCCC(O)F.O: activation energy 1.78 ± 0.03 eV   energy change -0.31 ± 0.03 eV

---

**CC1=CC(C)(C)P1**
- CC(=P)C=C(C)C: activation energy 1.20 ± 0.02 eV   energy change 0.07 ± 0.02 eV
- C[C@H]1[C@@H]2P1C2(C)C: activation energy 2.33 ± 0.09 eV   energy change 0.06 ± 0.02 eV
- CC1=PC(C)(C)C1: activation energy 2.61 ± 0.02 eV   energy change -0.12 ± 0.02 eV

---

**C=C(C)/C(=C/C)N(S)C(C)C**
- C=C(C)/C(CC)=N\S.C=CC: activation energy 2.30 ± 0.03 eV   energy change 0.56 ± 0.03 eV
- C/C=C1\N(S)C(C)CC1(C)C: activation energy 4.08 ± 0.03 eV   energy change -0.94 ± 0.03 eV

---

**C#CC(O)(C=O)N1CN1**
- C1N=N1.C=C=C(O)C=O: activation energy 1.46 ± 0.03 eV   energy change 0.15 ± 0.03 eV
- C#C/C(O)=N/CNC=O: activation energy 1.58 ± 0.03 eV   energy change -2.63 ± 0.03 eV
- C#CC(=O)C=O.C1NN1: activation energy 1.96 ± 0.03 eV   energy change 0.70 ± 0.03 eV
- C#CC(O)(C=O)N1[CH-][NH2+]1: activation energy 2.98 ± 0.03 eV   energy change 2.11 ± 0.03 eV
- C=C1OC1(C=O)N1CN1: activation energy 3.35 ± 0.03 eV   energy change 0.17 ± 0.03 eV

---

**CCC(C)(CN)NN**
- C.CC/C(CN)=N/N: activation energy 3.70 ± 0.09 eV   energy change 0.28 ± 0.02 eV
- C/C(CN)=N/N.CC: activation energy 4.35 ± 0.02 eV   energy change 0.38 ± 0.02 eV
- C=N.CCC(C)NN: activation energy 4.61 ± 0.02 eV   energy change 1.03 ± 0.02 eV